Calculated reactions (gas phase, no zero-point energy; products apart)

reactant: S=[C:1]=C1[NH:2][C:3]2([NH:4][O:5]2)[S:6]1
product: S=[C:1]1C(=[NH:2])[S:6]1.[C:3](=[NH:4])=[O:5]
bonds: broken N2–C3, C3–S6, N4–O5; formed C1–S6
reaction energy: -2.74 ± 0.03 eV
barrier: 0.76 ± 0.09 eV

reactant: S=C=C1N[C:1]2([NH:2][O:3]2)[S:4]1
product: S=C=C1N[C:1](=[O:3])[NH:2][S:4]1
bonds: broken C1–S4, N2–O3; formed N2–S4
reaction energy: -3.21 ± 0.02 eV
barrier: 1.42 ± 0.09 eV

reactant: CC/C(O)=C/[C:1](C)(N=[O:4])[CH2:2][CH3:3]
product: CC/C(O)=C/[C:1](C)=N\[OH:4].[CH2:2]=[CH2:3]
bonds: broken C1–C2, C3–H5; formed O4–H5
reaction energy: 0.22 ± 0.03 eV
barrier: 1.76 ± 0.03 eV

reactant: CC/C(=C/[C:2](C)(CC)[N:3]=O)[OH:1]
product: CCC(/C=[C:2](\C)CC)=[O:1].O=[NH:3]
bonds: broken O1–H4, C2–N3; formed N3–H4
reaction energy: 0.76 ± 0.09 eV
barrier: 1.82 ± 0.09 eV

reactant: CC/C([OH:1])=[CH:2]/C(C)(CC)N=O
product: CCC(=[O:1])[CH2:2]C(C)(CC)N=O
bonds: broken O1–H3; formed C2–H3
reaction energy: -0.41 ± 0.03 eV
barrier: 2.78 ± 0.03 eV

reactant: CC/C(=C/[C:2](CC)(N=O)[CH3:3])[OH:1]
product: CCC(/C=[C:2](\CC)N=O)=[O:1].[CH4:3]
bonds: broken O1–H4, C2–C3; formed C3–H4
reaction energy: 0.38 ± 0.09 eV
barrier: 3.02 ± 0.09 eV

reactant: CC/[C:1](O)=C/[C:2](C)(N=O)[CH2:3][CH3:4]
product: CC[CH:1](O)/C=[C:2](/C)N=O.[CH2:3]=[CH2:4]
bonds: broken C2–C3, C4–H5; formed C1–H5
reaction energy: 1.27 ± 0.03 eV
barrier: 3.15 ± 0.03 eV

reactant: C/[CH:1]=C1/OC[CH:2]=C[CH2:3][S:4]1
product: C[C@H:1]1C(=[S:4])OC[C@H:2]1C=[CH2:3]
bonds: broken C3–S4; formed C1–C2
reaction energy: -0.70 ± 0.03 eV
barrier: 1.23 ± 0.03 eV

reactant: C/[CH:1]=C1\SC[CH:4]=C[CH2:3][O:2]1
product: C[C@H:1]1C(=[O:2])SC[C@@H:4]1C=[CH2:3]
bonds: broken O2–C3; formed C1–C4
reaction energy: -1.41 ± 0.03 eV
barrier: 1.34 ± 0.03 eV

reactant: C(/[CH3:1])=[C:2]1\OC[CH:3]=[CH:4]CS1
product: C(=[CH2:1])[C@:2]12OC[C@H:3]1[CH2:4]CS2
bonds: broken C1–H5; formed C2–C3, C4–H5
reaction energy: -0.10 ± 0.03 eV
barrier: 2.67 ± 0.03 eV

reactant: C/C=C1\S[CH2:3]C=C[CH2:2][O:1]1
product: C/C=C(\S/[CH:3]=C\C=[CH2:2])[OH:1]
bonds: broken O1–C2, C3–H4; formed O1–H4
reaction energy: 0.16 ± 0.03 eV
barrier: 2.82 ± 0.03 eV